Computed barriers and reaction energies (gas phase, no zero-point energy; relative to separate molecules; products apart, ions in contact; closed-shell steps only; from a machine-learned potential)

O=C=C/[CH:1]=N\[OH:2].S=C1C[N:3]=[CH:4]S1>>O=C=C[C@@H:1](N=[O:2])[C@@H:4]1SC(=S)C[NH:3]1
broken O2-H5; formed C1-C4, H5-N3
barrier 1.30 ± 0.04 eV   ΔE 0.36 ± 0.04 eV

O/N=C\[CH:2]=C=[O:1].S=C1C[N:3]=[CH:4]S1>>O/N=C\[C:2]#C[O:1][CH:4]1SC(=S)C[NH:3]1
broken C2-H5; formed O1-C4, H5-N3
barrier 1.36 ± 0.04 eV   ΔE 1.12 ± 0.04 eV

O=[C:1]=[CH:2]/C=N\O.S=C1S[CH:4]=N[CH2:3]1>>O=[C:1]([CH2:2]/C=N\O)[CH:4]1N=[CH:3]C(=S)S1
broken C3-H5; formed C1-C4, C2-H5
barrier 1.50 ± 0.04 eV   ΔE -0.97 ± 0.04 eV

C1=NC[C:4](=[S:3])S1.O=C=C/[CH:1]=N\[OH:2]>>O=C=C[C@@H:1](N=[O:2])[C@:4]1([SH:3])CN=CS1
broken O2-H5; formed C1-C4, H5-S3
barrier 1.64 ± 0.04 eV   ΔE 0.43 ± 0.04 eV

C1=NC[C:4](=[S:3])S1.O=C=C/[CH:1]=N\[OH:2]>>O=C=C[C@@H:1](N=[O:2])[S:3][C@H:4]1CN=CS1
broken O2-H5; formed C1-S3, H5-C4
barrier 1.87 ± 0.04 eV   ΔE 0.42 ± 0.04 eV

---

C[CH2:1]/N=[C:2](/Cl)[C:3](=O)[Cl:4]>>C/[CH:1]=N/[C:2](Cl)([CH:3]=O)[Cl:4]
broken C1-H5, C3-Cl4; formed C2-Cl4, C3-H5
barrier 2.30 ± 0.02 eV   ΔE 0.34 ± 0.02 eV

C[CH2:1]/[N:2]=C(/Cl)C(=O)Cl>>C/[CH:1]=[NH+:2]/C(Cl)=C(\[O-])Cl
broken C1-H3; formed N2-H3
barrier 2.70 ± 0.02 eV   ΔE 0.42 ± 0.02 eV

---

C[CH:1]1C(CN)=C[O:4][CH2:3][S:2]1>>C/[CH:1]=C(/C=[O:4])CN.[S:2]=[CH2:3]
broken C1-S2, C3-O4
barrier 1.70 ± 0.03 eV   ΔE 1.16 ± 0.03 eV

C[CH:1]1C(CN)=C[O:4][CH2:3][S:2]1>>C/[CH:1]=C(\C=[O:4])CN.[S:2]=[CH2:3]
broken C1-S2, C3-O4
barrier 1.78 ± 0.03 eV   ΔE 1.24 ± 0.03 eV

CC1SCOC=[C:1]1[CH2:2][NH2:3]>>CC1SCOC=[CH:1]1.[CH2:2]=[NH:3]
broken C1-C2, N3-H4; formed C1-H4
barrier 4.01 ± 0.03 eV   ΔE 1.05 ± 0.03 eV

CC1S[CH2:1][O:2][CH:3]=C1CN>>CC(S[CH:1]=[O:2])C(CN)=[CH2:3]
broken C1-H4, O2-C3; formed C3-H4
barrier 4.29 ± 0.03 eV   ΔE -0.09 ± 0.03 eV

---

N[BH:3]O[CH2:2][BH2:1]>>N[B:3](O[CH3:2])[BH2:1]
broken B1-C2, B3-H4; formed B1-B3, C2-H4
barrier 2.40 ± 0.02 eV   ΔE 0.38 ± 0.02 eV

---

CC[C@H:1]1C[C@:2]1(N)[CH:3]=N>>CC[CH2:1]C[C:2](N)=[C:3]=N
broken C1-C2, C3-H4; formed C1-H4
barrier 2.37 ± 0.03 eV   ΔE 0.32 ± 0.02 eV

C[CH2:1][C@H:2]1C[C@:3]1(N)C=[NH:4]>>C/[CH:1]=[CH:2]/C/[C:3](N)=C/[NH2:4]
broken C1-H5, C2-C3; formed N4-H5
barrier 2.38 ± 0.02 eV   ΔE -0.21 ± 0.02 eV

CC[C@H]1[CH2:1][C@:2]1(N)[CH:3]=N>>CCC([CH3:1])[C:2](N)=[C:3]=N
broken C1-C2, C3-H4; formed C1-H4
barrier 2.45 ± 0.03 eV   ΔE 0.27 ± 0.02 eV

CC[C@H:1]1[CH2:2][C@:3]1(N)C=N>>CC[C:1](=[CH2:2])[CH:3](N)C=N
broken C1-H4, C2-C3; formed C3-H4
barrier 2.50 ± 0.02 eV   ΔE -0.09 ± 0.02 eV

---

CN(O)[C:5]#[C:4]C.C[C:1]#C[O:2][Cl:3]>>CN(O)/[C:5]([C:1](C)=C=[O:2])=[C:4](/C)[Cl:3]
broken O2-Cl3; formed C1-C5, Cl3-C4
barrier 0.15 ± 0.09 eV   ΔE -5.10 ± 0.03 eV

CC#CN(O)[CH3:4].C[C:1]#C[O:2][Cl:3]>>CC#C[N+](O)=[CH2:4].C[CH:1]=C=[O:2].[Cl-:3]
broken O2-Cl3, C4-H5; formed C1-H5
barrier 0.71 ± 0.09 eV   ΔE 0.02 ± 0.09 eV

CN(O)[C:4]#[C:3]C.ClO[C:2]#C[CH3:1]>>CN(O)/[C:4]([C:2](=C=[CH2:1])OCl)=[CH:3]\C
broken C1-H5; formed C2-C4, H5-C3
barrier 1.31 ± 0.03 eV   ΔE -2.12 ± 0.03 eV

---

CO/C(=[N:1]\C)[O:2][CH:3]([NH2:4])[NH2:5]>>COC([NH:1]C)=[O:2].[CH:3]([NH2:4])=[NH:5]
broken O2-C3, N4-H6, N5-H7; formed N1-H6, N4-H7
barrier 2.43 ± 0.03 eV   ΔE -0.49 ± 0.03 eV

NC(N)O/C(=N/[CH3:1])[O:2][CH3:3]>>NC(N)OC(N=[CH2:1])=[O:2].[CH4:3]
broken C1-H4, O2-C3; formed C3-H4
barrier 3.14 ± 0.03 eV   ΔE -0.10 ± 0.03 eV

---

CC1CC12[CH:1]=[CH:2]2.O[C:4](O)=C=C=[O:3]>>C[C@H]1C[C@]12[C@@H:1]1[C@H:2]2[C:4](O)(O)C#C[O:3]1
formed C1-O3, C2-C4
barrier 1.54 ± 0.02 eV   ΔE 0.40 ± 0.02 eV

CC1C2(C=C2)[CH2:1]1.O=[C:2]=[C:3]=C(O)O>>C[C@@H]1C2(C=C2)[C@@H:1]1[C:3](=C(O)O)[CH:2]=O
broken C1-H4; formed C1-C3, H4-C2
barrier 3.59 ± 0.02 eV   ΔE -1.83 ± 0.02 eV

---

O=[C:1]1[C@H](O)[C@]2(Cl)O[NH:2][C@@H:3]21>>O=[CH:1][C@H](O)[C@]1(Cl)O[N:2]=[CH:3]1
broken C1-C3, N2-H4; formed C1-H4
barrier 2.82 ± 0.03 eV   ΔE -0.56 ± 0.03 eV

---

N[NH:5]C(CO)=[CH2:4].O=C=[C:3]1[C:1](=O)[NH:2]1>>N/[N:5]=C(\CO)[CH3:4].O=C=[CH:3][N:2]=[C:1]=O
broken C1-C3, N2-H6, N5-H7; formed C3-H7, H6-C4
barrier 0.36 ± 0.04 eV   ΔE -2.16 ± 0.04 eV

---

F[C:2]#CC#C[NH2:1]>>F[CH:2]=C=C=C=[NH:1]
broken N1-H3; formed C2-H3
barrier 3.03 ± 0.02 eV   ΔE -0.57 ± 0.02 eV

FC#C[C:2]#C[NH2:1]>>FC#C[CH:2]=C=[NH:1]
broken N1-H3; formed C2-H3
barrier 3.16 ± 0.02 eV   ΔE -0.37 ± 0.02 eV

---

C(/[NH2:1])=[CH:2]\c1nosso1.Cl[C:4](c1nnco1)=[O:3]>>Cl[C@:4](c1nnco1)([C@@H:2](C=[NH:1])c1nosso1)[OH:3]
broken N1-H5; formed C2-C4, H5-O3
barrier 1.45 ± 0.05 eV   ΔE -0.33 ± 0.05 eV

C(/[NH2:1])=[CH:2]\c1nosso1.O=C(Cl)c1n[n:3][cH:4]o1>>O=C(Cl)C1=N[N:3]([CH:2](C=[NH:1])c2nosso2)[CH2:4]O1
broken N1-H5; formed C2-N3, H5-C4
barrier 2.28 ± 0.05 eV   ΔE 0.37 ± 0.05 eV

ClC(c1ocn[n:3]1)=[O:2].N/[CH:1]=C/c1nosso1>>N/[C:1](=C/c1nosso1)[N:3]1N=CO/C1=C(\Cl)[OH:2]
broken C1-H4; formed C1-N3, H4-O2
barrier 2.96 ± 0.05 eV   ΔE 0.51 ± 0.05 eV